Calculated reactions, lowest barriers found (gas phase, electronic energies; products apart; from a machine-learned potential, ±3 kJ/mol)

# N#CC(Cl)S/C=C(/N)S

| product | barrier (kJ/mol) | reaction energy (kJ/mol) |
|---|---|---|
| N#CC(Cl)S/C=C(/[NH3+])[S-] | 142 | 78 |
| N#CCCl.NC(=S)C=S | 185 | 14 |
| NC(=S)[C@H]1N[C][C@@H](Cl)S1 | 215 | 52 |
| N#CC(Cl)SCC(N)=S | 235 | -51 |
| N#CC(Cl)SCC(=N)S | 244 | -3 |

* * *

# CCC(=O)C(=O)/C(C)=N\C

| product | barrier (kJ/mol) | reaction energy (kJ/mol) |
|---|---|---|
| C=N/C(C)=C(\O)C(=O)CC | 144 | -9 |
| C=NC(C)=C=O.CCC=O | 279 | 134 |
| C/C=C(/O)C(=O)/C(C)=N\C | 305 | 37 |

* * *

# CC(=S)C1(O)C=CCC=C1

| product | barrier (kJ/mol) | reaction energy (kJ/mol) |
|---|---|---|
| C[C@]1(S)[C@H]2C=CC=C[C@]21O | 142 | 31 |
| CC=S.Oc1ccccc1 | 222 | -31 |
| CC(=S)c1ccccc1.O | 232 | -92 |
| C=C=S.OC1=CCCC=C1 | 272 | 122 |
| CC(=S)[C@]12C=CCC[C@H]1O2 | 330 | 47 |
| CC(=S)C1=C=CCC=C1.O | 334 | 254 |
| C=CC/C=C\C(=O)C(C)=S | 396 | 61 |

* * *

# NC/C(=C\F)C(=O)OC[SiH3]

| product | barrier (kJ/mol) | reaction energy (kJ/mol) |
|---|---|---|
| NC/C(=C\F)C1OC[SiH2]O1 | 219 | -64 |
| O=C1NC/C1=C\F.OC[SiH3] | 272 | 131 |
| NCC1(CF)[SiH2]COC1=O | 274 | -77 |
| NC[C@]1(CF)C(=O)O[C@H]1[SiH3] | 274 | -6 |
| C=[SiH2].NC/C(=C\F)C(=O)O | 279 | 117 |
| OC1(OC[SiH3])NC/C1=C\F | 281 | 133 |
| NC/C(CF)=C1/OC[SiH2]O1 | 290 | -75 |
| O=C(OC[SiH3])C1(CF)CN1 | 361 | 41 |